Calculated reactions, lowest barriers found (electronic energies, gas phase; products apart; machine-learned potential, ±0.6 kcal/mol)

CC/N=C(/N)C(C)(C)Cl
1. CCNC(=N)C(C)(C)Cl; energy change -7.3 kcal/mol, barrier 43.0 kcal/mol
2. CC(C)Cl.CCN=C=N; energy change 16.1 kcal/mol, barrier 90.8 kcal/mol